Addition: 25 computed examples (gas phase, no zero-point energy; relative to separate molecules; closed-shell steps only; ±0.8 kcal/mol)

(barrier, reaction energy; kcal/mol)
- C#CC1(N)C=C1.C/C(O)=C(\N)Cl → C=C(C1(N)C=C1)C(C)(O)C(=N)Cl: 28.4, -44.3
- C/C=C1/CON1.NCC/N=N/N → CC(C1=NOC1)N(N)NCCN: 25.8, -10.8
- Fc1cncs1.O=C1C/C1=C/Cl → O=C1C=C1C(Cl)N1C=C(F)SC1: 47.2, -3.2
- CC1=CP1F.O=C1[C@H]2C[C@@]12S → C=C1[C@H]([C@@]2(O)[C@H]3C[C@]32S)P1F: 39.0, -4.1
- CCOC(N)=S.PC1=NC1 → CCOC(=N)SC1(P)CN1: 12.8, -14.9
- CCOC(N)=S.PC1=NC1 → CCOC(N)(S)PC1=NC1: 43.0, 5.3
- C=C=C(F)NS.C=CNC(O)O → C=C(/C(F)=N\S)C(C)NC(O)O: 23.3, -50.4
- CCc1cnoc1.CNC#N → CCC1(N=C=NC)C=NOC1: 44.0, 6.5
- C#CC1(N)C=C1.C/C(O)=C(\N)Cl → C/C(O/C=C/C1(N)C=C1)=C(\N)Cl: 61.1, -23.7
- CC1=C(Br)PC1.NCC(=S)Cl → C=C1CP[C@]1(Br)S[C@@H](Cl)CN: 27.3, -13.9
- C[C@H]1N=C[C@H]1N.OC1=C(Cl)CC1 → CC1=N[C@H]([C@]2(Cl)CC[C@H]2O)[C@H]1N: 31.6, -35.3
- C=COC(=O)F.CC1=CCC1Cl → C=C1[C@H](Cl)C[C@H]1[C@@H](C)OC(=O)F: 38.8, -28.9
- BC(=C)C.OCC1CC=N1 → B[C@H](C)C[C@@H]1CC(CO)=N1: 21.8, -20.8
- C=C(S)C(O)Br.CC1(C=S)CO1 → C[C@]1([C@@H](S)CC(=S)[C@H](O)Br)CO1: 14.8, -27.4
- CC(C)=C(F)S.O=C1CNC1=S → CC(C)=C(F)SC1(S)NCC1=O: 21.7, -8.4
- C/N=C/C(N)O.C=NC(=O)O → C=N[C@H]([C@H](N)O)N(C)C(=O)O: 29.2, -26.6
- C#C/C=C\C=C.[CH2-][S+](C)C → [CH-]=C=CC(C=C)C[S+](C)C: 23.1, -1.1
- C=C1CNP1.C=CC1=NOC1 → C=CC1=CON1CC1CNP1: 37.7, -10.7
- COC#CNO.N#COP1CS1 → COC(=C=NO)/N=C/OP1CS1: 30.2, -46.9
- NC(=O)C(O)=S.NC1=NN1CO → NC(=O)C(O)(S)NC1=NN1CO: 40.5, -2.8
- BrCC1C=CS1.C=C=CBC=O → C/C(=C\BC=O)C1C=C(CBr)S1: 37.0, -37.2
- CC1(S)C=NC1.CSC1CCN1 → CS[C@H]1CCN1[C@@H]1NC[C@@]1(C)S: 43.1, -19.8
- C=C=C(F)NS.C=CNC(O)O → C=CNC(O)O/C(C)=C(\F)NS: 51.8, -31.0
- C=COC(=O)F.CC1=CCC1Cl → C[C@]1(CCOC(=O)F)C=C[C@H]1Cl: 33.5, -23.6
- Cc1nccn1C.PC1CCN=N1 → CC1=NC[C@H](N2N=CC[C@H]2P)N1C: 42.8, -5.0